Lowest calculated barriers found (electronic energies, gas phase; products apart; closed-shell steps only)

Reactant: NC(=O)[C@H]1[C@@H]2CCC[C@@H]21
Product: N=C(O)[C@H]1[C@@H]2CCC[C@@H]21
Barrier: 45.1 ± 0.6 kcal/mol
Reaction energy: +12.2 ± 0.6 kcal/mol

Reactant: NC(=O)[C@H]1[C@@H]2CCC[C@@H]21
Product: N=C1OC1C1CCCC1
Barrier: 72.5 ± 0.6 kcal/mol
Reaction energy: +36.2 ± 0.6 kcal/mol

Reactant: NC(=O)[C@H]1[C@@H]2CCC[C@@H]21
Product: N/C(O)=C1/[C@H]2CCC[C@@H]12
Barrier: 74.8 ± 0.6 kcal/mol
Reaction energy: +36.9 ± 0.6 kcal/mol

* * *

Reactant: C/C=C(\CC)N(N)S
Product: C/C=C(\CC)N([NH3+])[S-]
Barrier: 30.7 ± 0.6 kcal/mol
Reaction energy: +22.7 ± 0.6 kcal/mol

Reactant: C/C=C(\CC)N(N)S
Product: CC/C(=N/N)C(C)S
Barrier: 32.0 ± 2.1 kcal/mol
Reaction energy: -23.6 ± 0.6 kcal/mol

Reactant: C/C=C(\CC)N(N)S
Product: CCC(CC)=[N+]([NH-])S
Barrier: 44.8 ± 0.6 kcal/mol
Reaction energy: +13.3 ± 0.6 kcal/mol

Reactant: C/C=C(\CC)N(N)S
Product: C/C=C(\NN)C(C)S
Barrier: 74.8 ± 0.6 kcal/mol
Reaction energy: -12.4 ± 0.6 kcal/mol

* * *

Reactant: C=C(C)C(CCl)C(C)C
Product: C=C(C)C(=C)C(C)C.Cl
Barrier: 58.7 ± 0.6 kcal/mol
Reaction energy: +17.3 ± 0.6 kcal/mol

Reactant: C=C(C)C(CCl)C(C)C
Product: C=CC.CC(C)=CCCl
Barrier: 61.2 ± 0.6 kcal/mol
Reaction energy: +23.0 ± 0.6 kcal/mol

Reactant: C=C(C)C(CCl)C(C)C
Product: C[C@@H]1CC[C@H](C)[C@H]1CCl
Barrier: 106.7 ± 0.6 kcal/mol
Reaction energy: -16.3 ± 0.6 kcal/mol